Easiest reactions found, calculated (electronic energies, gas phase; reactants and products apart; closed-shell steps only)

Reactions of C=NCC(=C)O.FC1C=C(Cl)S1
1. C=NCC(=O)C[C@]1(Cl)C[C@@H](F)S1; barrier 26 ± 1 kcal/mol, ΔE = -40 ± 1 kcal/mol
2. C=NCC(=O)C[C@H]1[C@@H](F)S[C@@H]1Cl; barrier 30 ± 1 kcal/mol, ΔE = -41 ± 1 kcal/mol
3. C=C(O)/C=N/C[C@H]1[C@@H](F)S[C@@H]1Cl; barrier 32 ± 1 kcal/mol, ΔE = -33 ± 1 kcal/mol

* * *

Reactions of CCN([C]C1=CC1C)CC
1. C=CCC#CN(CC)CC; barrier 70 ± 1 kcal/mol, ΔE = -37 ± 1 kcal/mol

* * *

Reactions of CC(=O)C1(O)NBCN1
1. CC(=O)C(=O)NCBN; barrier 49 ± 1 kcal/mol, ΔE = -11 ± 1 kcal/mol
2. CC(=O)C1=NBCN1.O; barrier 56 ± 1 kcal/mol, ΔE = 18 ± 1 kcal/mol
3. CC(=O)C1=NCBN1.O; barrier 57 ± 1 kcal/mol, ΔE = 5 ± 1 kcal/mol
4. C=C(O)C1(O)NBCN1; barrier 72 ± 1 kcal/mol, ΔE = 11 ± 1 kcal/mol

* * *

Reactions of BCC=C=C=CC
1. B.C=C=C=C=CC; barrier 37 ± 1 kcal/mol, ΔE = 44 ± 1 kcal/mol
2. C=CC1B/C1=C\C; barrier 53 ± 1 kcal/mol, ΔE = -2 ± 1 kcal/mol

* * *

Reactions of C[C@H](C#N)[C@](Br)(C=O)CF
1. Br.C/C(C#N)=C(/C=O)CF; barrier 62 ± 1 kcal/mol, ΔE = 17 ± 1 kcal/mol
2. CC=C=N.O=C/C(Br)=C/F; barrier 73 ± 1 kcal/mol, ΔE = 50 ± 1 kcal/mol
3. C=O.CC(C#N)/C(Br)=C/F; barrier 82 ± 1 kcal/mol, ΔE = 32 ± 1 kcal/mol
4. CC1=C=N[C@@H](O)[C@]1(Br)CF; barrier 85 ± 1 kcal/mol, ΔE = 73 ± 2 kcal/mol

* * *

Reactions of COC(C)(F)C(N)(O)O
1. COC(C)(F)C(=O)O.N; barrier 38 ± 1 kcal/mol, ΔE = 1 ± 1 kcal/mol
2. COC(C)(F)C(N)=O.O; barrier 39 ± 1 kcal/mol, ΔE = -3 ± 1 kcal/mol
3. COC(C)(F)C(=N)O.O; barrier 54 ± 1 kcal/mol, ΔE = 8 ± 1 kcal/mol
4. CC(O)(F)C(N)=O.CO; barrier 65 ± 1 kcal/mol, ΔE = -2 ± 1 kcal/mol
5. C=C(F)C(N)(O)O.CO; barrier 74 ± 1 kcal/mol, ΔE = 28 ± 1 kcal/mol